Isomers, calculated energies in kcal/mol (gas phase, no zero-point energy; best shapes found; from a machine-learned potential, ±0.6 kcal/mol)

CB1C=CCC(O)O1 < CB1O[C@H]2CC[C@@H]1O2 < C/C=C\B(C)OC=O < C=CCB(C)OC=O < CB(O)/C=C\CC=O < CB1C[C@H]2C[C@@H](O1)O2
0.0, 4.8, 6.4, 8.6, 9.6, 14.6